[4+2] cycloaddition: 6 computed examples (gas phase, no zero-point energy; relative to separate molecules; machine-learned potential, ±0.8 kcal/mol)

(barrier, reaction energy; kcal/mol)
- C=C/C=C/OC.CC(=O)CCC(=O)F → CO[C@H]1C=CC[C@@](F)(CCC(C)=O)O1: 26.8, -16.2
- C=C(CO)N=N.FC(=S)C1=CN1 → OCC1=NNC(F)(C2=CN2)SC1: 21.3, -35.9
- O=C(F)CCF.c1c[nH]cn1 → FCC[C@]1(F)O[C@@H]2N=C[C@H]1N2: 31.7, 18.5
- N#CCCC(=O)F.c1ccoc1 → O=C(F)CCC1=N[C@H]2C=C[C@@H]1O2: 32.6, 12.6
- CCCC(=O)F.c1ccoc1 → CCC[C@]1(F)O[C@H]2C=C[C@@H]1O2: 33.7, 15.0
- Cc1coc(Cl)n1.FC1=CN=NC1 → CC1=N[C@]2(Cl)O[C@H]1[C@H]1N=NC[C@]12F: 20.6, -21.3